[1,3] shift of a group: 6 computed examples (gas phase, no zero-point energy; closed-shell steps only; ±0.5 kcal/mol)

reaction energy in kcal/mol
CSCC#Cc1cccs1 → CSCC1=C=C=CC=CS1: +57.8
CC#CCCl → C=C=C(C)Cl: +0.3
COCC#CC[SiH3] → C=C=C([SiH3])COC: -2.3
COC(C)(F)NC=S → COC(C)(F)SC=N: +13.9
CC=C=NC(=S)Cl → CC(C#N)C(=S)Cl: -26.8
CC(C)CC#CC(F)F → CC(C)CC(F)=C=CF: +8.2